Calculated barriers (electronic energies, gas phase; relative to the pair in contact; closed-shell steps only)

{
 "reactant": "C=C/C=C\\c1ccc(C#N)cc1.[BH4-]",
 "reactions_kj_mol": [
  {
   "product": "B.C/C=C/[CH-]c1ccc(C#N)cc1",
   "barrier": 71,
   "error": 4,
   "type": "hydrogen transfer between molecules"
  },
  {
   "product": "N#Cc1ccccc1.[BH3-]/C=C\\C=C",
   "barrier": 268,
   "error": 4
  }
 ]
}


{
 "reactant": "C=C/C=C\\SC.[Br-]",
 "reactions_kj_mol": [
  {
   "product": "C=C/C=C\\[S-].CBr",
   "barrier": 132,
   "error": 2,
   "type": "substitution at carbon"
  },
  {
   "product": "C=C/C=C/Br.C[S-]",
   "barrier": 270,
   "error": 2,
   "type": "substitution at carbon"
  }
 ]
}


{
 "reactant": "C=C/C=C\\CO.[Br-]",
 "reactions_kj_mol": [
  {
   "product": "C=C/C=C\\CBr.[OH-]",
   "barrier": 320,
   "error": 9,
   "type": "substitution at carbon"
  }
 ]
}


{
 "reactant": "C#C/C=C\\C=C.[Br-]",
 "reactions_kj_mol": [
  {
   "product": "C=C/C=C\\Br.[C-]#C",
   "barrier": 337,
   "error": 2,
   "type": "substitution at carbon"
  }
 ]
}


{
 "reactant": "C=C/C=C/F.[Cl-]",
 "reactions_kj_mol": [
  {
   "product": "C=C/C=C\\Cl.[F-]",
   "barrier": 203,
   "error": 2,
   "type": "substitution at carbon"
  },
  {
   "product": "C=CCl.[CH-]=CF",
   "barrier": 362,
   "error": 2,
   "type": "substitution at carbon"
  }
 ]
}


{
 "reactant": "C=C/C=C/P(C)C.[Cl-]",
 "reactions_kj_mol": [
  {
   "product": "C=C[CH-]/C=P/C.CCl",
   "barrier": 226,
   "error": 2,
   "type": "substitution at carbon"
  },
  {
   "product": "CP(C)Cl.[CH-]=CC=C",
   "barrier": 365,
   "error": 2,
   "type": "substitution at phosphorus"
  }
 ]
}